Isomers, calculated energies in kcal/mol (gas phase, no zero-point energy; best shapes found; ±0.6 kcal/mol)

CCCCC1CP1C ≈ CCCC/C(C)=P\C ≈ CCCC/C(C)=P/C < C=C(CCCC)PC < CP[C@]1(C)CC[C@@H]1C
0, 0, 0, 3, 5